Computed reactions and their energies (electronic energies, gas phase; products apart; ±3 kJ/mol)

C/N=C(\C)[C:1]1(C)N=C[CH2:2]1 → C/N=C(C)/[C:1](C)=N\C=[CH2:2] (ring opening): broken C1-C2; energy change -15 kJ/mol

C/N=C(\C)[C:1]1(C)N=C[CH2:2]1 → C/N=C(C)/[C:1](C)=N/C=[CH2:2] (ring opening): broken C1-C2; energy change -35 kJ/mol

C/N=C(\C)[C:1]1(C)[CH2:2][CH:3]=[N:4]1 → C/N=C(\C)[C:1](C)=[CH2:2].[CH:3]#[N:4] (retro-[2+2] cycloaddition): broken C1-N4, C2-C3; energy change 3 kJ/mol

C/N=[C:1](\[CH3:2])[C:3]1(C)C[CH:4]=N1 → CN=[C:1]=[CH2:2].C[C:3]1=N[CH2:4]C1 (fragmentation): broken C1-C3, C2-H5; formed C4-H5; energy change 131 kJ/mol